Isomers by computed energy, kJ/mol (electronic energies, gas phase; best shapes found; machine-learned potential, ±3 kJ/mol)

| isomer | energy |
|---|---|
| COP(OC)OCCC(C)=O | 0 |
| COP(OC)OC/C=C(\C)O | 48 |
| C=C(O)CCOP(OC)OC | 49 |

---

| isomer | energy |
|---|---|
| CC(=O)OCC(N)(O)CC=O | 0 |
| CC(=O)OC[C@](N)(O)[C@@H]1CO1 | 88 |
| C[C@]1(O)OC[C@@](N)([C@@H]2CO2)O1 | 104 |
| C[C@]1(O)N[C@@](O)([C@@H]2CO2)CO1 | 123 |

---

| isomer | energy |
|---|---|
| O=CCC1=CNCOC1 | 0 |
| C=NC1OCC/C1=C/O | 22 |
| C/N=C\C(=C\O)CC=O | 43 |
| C=N/C=C(\CO)CC=O | 48 |
| C=C(/C=N\CO)CC=O | 56 |

---

| isomer | energy |
|---|---|
| C=C=C(Cl)N(C)NC | 0 |
| CNN(C)C#CCCl | 13 |
| C/N=[N+](C)\[C-]=C\CCl | 45 |

---

| isomer | energy |
|---|---|
| CNCCC(N)(O)CO | 0 |
| COC(N)(O)CCCN | 1 |
| COCC(N)(O)CCN | 24 |

---

| isomer | energy |
|---|---|
| N#CCC1(O)CCC(=N)N1 | 0 |
| N#CCC1(N)CCC(=N)O1 | 9 |
| N#CCCC(N)(O)CC#N | 22 |